Calculated reaction energies (gas phase, no zero-point energy; reactants and products apart; closed-shell steps only; ±0.6 kcal/mol)

Start: C1NC2CP12.Cc1coc(O)n1

| product | reaction energy (kcal/mol) | kind |
|---|---|---|
| Cc1coc(N2CP3CC23)n1.O | -9.7 |  |

Start: C=CCC(C)(NN)OC

| product | reaction energy (kcal/mol) | kind |
|---|---|---|
| C=CC/C(C)=N/N.CO | 7.2 | loss of methanol |
| C=CC.CO/C(C)=N\N | 8.0 | loss of propene |
| C.C=CC/C(=N/N)OC | 6.6 | loss of methane |

Start: C[C@H]1P2C[C@@]12O.OP1#CC=N1

| product | reaction energy (kcal/mol) | kind |
|---|---|---|
| C[C@H]([C@]1(O)CP1)[C@]12C=[N+]1P2[O-] | -43.1 |  |

Start: C=C1CSC(OC)O1

| product | reaction energy (kcal/mol) | kind |
|---|---|---|
| C=C(O)CS[C]OC | 36.3 |  |
| COC=S.O=C1CC1 | 36.9 |  |
| C=C(CSC=O)OC | -3.8 |  |
| C=C(C)OC(=S)OC | -3.6 |  |
| CCC(=O)CSC=O | -24.4 |  |
| C=C=CSC(O)OC | 26.0 |  |